Computed reactions, easiest found (gas phase, no zero-point energy; reactants and products apart; ±0.8 kcal/mol)

Start: C=C(C)C(C)=O.c1cc[nH]c1

| product | reaction energy (kcal/mol) | barrier (kcal/mol) |
|---|---|---|
| CC1=C(C)O[C@@H]2NC=C[C@@H]2C1 | -2.2 | 31.6 |
| C=C(CC1CC=CN1)C(C)=O | 0.4 | 36.1 |
| C=C(CC1C=CCN1)C(C)=O | 5.5 | 69.6 |
| C=C(C)[C@@](C)(O)[C@H]1C=C=CN1 | 60.4 | 85.1 |
| C=C(C)n1cccc1.CC=O | 8.7 | 113.2 |

Start: CC(=O)NC/C=C/OS(=O)(=O)O

| product | reaction energy (kcal/mol) | barrier (kcal/mol) |
|---|---|---|
| CC(=O)NC/C=C/O.O=S(=O)=O | 22.4 | 38.5 |
| C=CC(OC(C)=N)OS(=O)(=O)O | 4.3 | 52.3 |
| C=C(O)NC/C=C/OS(=O)(=O)O | 25.4 | 70.5 |
| CC1=NCCC(OS(=O)(=O)O)O1 | -4.7 | 75.5 |
| CC1=NCC(COS(=O)(=O)O)O1 | -1.9 | 77.3 |
| C.O=C=NC/C=C/OS(=O)(=O)O | 17.3 | 87.7 |
| CC(=O)N/C=C/C1OS1(=O)(O)O | 53.3 | 88.7 |

Start: O=CCC1CCC1.c1ccncc1

| product | reaction energy (kcal/mol) | barrier (kcal/mol) |
|---|---|---|
| C1=C[C@@H]2N=C[C@H]1[C@H](CC1CCC1)O2 | 14.4 | 39.3 |